Addition: 15 computed examples (gas phase, electronic energies; relative to separate molecules)

(barrier, reaction energy; kcal/mol)
BrC/C=C/CBr.S=C=CN(S)S → SN(S)/C=C\SC(/C=C/Br)CBr: 22.7 ± 0.8, -26.1 ± 0.8
C=C1C[Si]1(F)P.OC1C=CC=N1 → C[C@@]1([C@@H]2C=CC(O)=N2)C[Si@@]1(F)P: 18.2 ± 0.8, -47.8 ± 0.8
BC(C)N=C.CSOC(=N)O → BC(C)NCNC(=O)OSC: 3.2 ± 0.8, -35.6 ± 0.8
CC(=O)C1=CS1.CCC1OP1N → CCC1([S+]2C/C2=C(/C)[O-])OP1N: 27.3 ± 0.9, -6.5 ± 0.8
N=C(F)C#CS.N=CC1(Cl)CO1 → N=C(F)C(=C=S)[C@@H](N)[C@]1(Cl)CO1: 1.4 ± 0.8, -41.1 ± 0.8
CSC(C)[SiH3].NC#CC=O → CSC(C)[SiH2]C(N)=C=CO: 48.6 ± 0.7, -27.7 ± 0.7
CN(N)[SiH3].FC1=NNN1 → CN(N)[SiH2]N1NNC1F: 37.5 ± 0.7, -39.0 ± 0.6
CN(C)C(=O)F.SCBr → C[NH+](C)C([O-])(F)SCBr: 30.9 ± 0.6, 9.1 ± 0.6
C=C1O/C1=C\S.CC1CCN=N1 → C=C1O[C@@]1(CS)N1N=CC[C@@H]1C: 40.1 ± 0.9, -36.3 ± 0.8
CSC(C)C.NOC#CSBr → CS[C@@H](C)C[C@H]([C]SBr)ON: 36.0 ± 0.8, -26.2 ± 0.8
CSC(=S)C#N.NC1=CSCO1 → CSC(=S)C(=N)C1SCOC1=N: 13.7 ± 0.8, -23.9 ± 0.8
CC(=S)C=O.COCOCBr → COC(OCBr)[SH+]/C(C)=C/[O-]: 50.9 ± 2.1, 21.6 ± 0.8
CC1(N)C=CC1.SCC#CCl → C[C@@]1(N)C=C[C@@H]1/C(=C/Cl)CS: 33.2 ± 0.8, -50.1 ± 0.8
CO[SiH3].ClC=C(Cl)Cl → CO[SiH2]C(Cl)(Cl)CCl: 46.7 ± 0.6, -35.9 ± 0.6
C1=C(C2CN2)P1.CC1=CCCP1 → CC1=PCC[C@@H]1[C@@]1([C@@H]2CN2)CP1: 19.9 ± 0.8, -41.2 ± 0.8